Addition, calculated (gas phase, no zero-point energy; relative to separate molecules; closed-shell steps only; from a machine-learned potential)

(barrier, reaction energy; kJ/mol)
- B/C=C(/N)[SiH3].N#CCl → B/C=C(\[SiH3])NC(=N)Cl: 224 ± 2, -87 ± 2
- C=CPC(=O)Cl.CSCCN=S → C=CP(C(=O)Cl)[NH+]([S-])CCSC: 42 ± 9, -102 ± 9
- N#CC1=CCS1.O=C(F)OON1NS1 → N#C[C@@]1([C@](O)(F)OON2NS2)C=CS1: 217 ± 4, -16 ± 4
- C/C=C1/C=CO1.C=NC(C)Br → C[C@@H](Br)/N=C\[C@H](C)[C@@H]1C=CO1: 246 ± 3, -92 ± 3
- C=C=NNC.CN1NC1=C=O → C=C(/N=[NH+]/C)/C([O-])=C1/NN1C: 69 ± 3, -72 ± 9
- C1=CC12CC2.CN(O)C(O)Cl → CN(O)[C@@H](Cl)O[C@H]1CC12CC2: 196 ± 3, -175 ± 3
- C/C=C\N.C=C=CC1SS1 → C#C[C@@H](C1SS1)[C@H](C)CN: 164 ± 3, -71 ± 3
- CC([SiH3])(P)S.NC1=CON1CCl → C[C@@](P)(S)[SiH2][C@H]1ON(CCl)[C@@H]1N: 170 ± 4, -138 ± 4
- C=C(F)N=O.FC1CONS1 → O=N[C@@H](F)CN1OC[C@@H](F)S1: 163 ± 3, -75 ± 3
- C=CC1(Cl)CN1.OC/N=C(/O)P → O/C=N/[C@@](O)(P)CC[C@@]1(Cl)CN1: 155 ± 4, -114 ± 4
- C=C(P)CO.N=C=C(Cl)CO → N=CC(Cl)(CO)CC(=P)CO: 137 ± 9, -156 ± 3
- C/N=C1\CC1=O.C=NC(F)Br → C=N[C@@]1(CN[C@H](F)Br)CC1=O: 129 ± 3, -145 ± 3
- N=C=C=C1CO1.OCOCC=S → N=C(/C=C1\CO1)S/C=C/OCO: 80 ± 4, -205 ± 4
- C#CP(C)C=N.C/C=C/C(=O)P → C=CC(C(=C)P(C)C=N)C(=O)P: 147 ± 4, -120 ± 4
- CC(NO)ON.N=C/C=C\F → C[C@@H](ON)N(O)[C@H](F)CC=N: 208 ± 3, -94 ± 3